Lowest calculated barriers found (electronic energies, gas phase; products apart; from a machine-learned potential)

From CCC(C)(CN)OCF

| product | barrier (kcal/mol) | reaction energy (kcal/mol) | kind |
|---|---|---|---|
| F.[CH]OC(C)(CC)CN | 54.8 ± 0.6 | 66.9 ± 0.6 | loss of hydrogen fluoride |
| C=C(CC)CN.OCF | 59.1 ± 0.6 | 21.2 ± 0.6 |  |
| CCC1(C)CNCO1.F | 61.9 ± 0.6 | 1.6 ± 0.6 | loss of hydrogen fluoride |
| C/C=C(/C)CN.OCF | 63.6 ± 0.6 | 20.5 ± 0.6 |  |
| CCC(C)CN.O=CF | 88.9 ± 2.1 | 0.2 ± 0.6 |  |
| C.C/C=C(/CN)OCF | 95.8 ± 2.1 | 24.2 ± 0.6 | loss of methane |
| C=N.CCC(C)OCF | 106.7 ± 0.6 | 22.9 ± 0.6 |  |

From C=C(C=N)C(C)(C)C

| product | barrier (kcal/mol) | reaction energy (kcal/mol) | kind |
|---|---|---|---|
| CC(C)(C)C1=CNC1 | 50.2 ± 0.6 | 18.9 ± 0.6 | ring closure (ring of 4) |
| CC1(C)CC1(C)C=N | 78.2 ± 2.1 | 6.3 ± 0.6 |  |

From CC1=NCC=NC1

| product | barrier (kcal/mol) | reaction energy (kcal/mol) | kind |
|---|---|---|---|
| CC12CN1CC=N2 | 52.9 ± 0.5 | 16.2 ± 0.5 |  |
| C=CN=C.CC#N | 54.0 ± 0.5 | 23.3 ± 0.5 | retro-[4+2] cycloaddition |
| C#N.C=NC(=C)C | 56.4 ± 0.5 | 28.9 ± 0.5 | retro-[4+2] cycloaddition |
| CC1=[NH+][CH-]C=NC1 | 64.0 ± 0.5 | 20.8 ± 0.5 | [1,2] hydrogen shift |
| C=C1CN=CCN1 | 67.5 ± 0.5 | 9.0 ± 0.5 | [1,3] hydrogen shift |
| C=NCC(=C)N=C | 79.3 ± 2.1 | 29.6 ± 0.5 |  |
| CC1=NC[C]NC1 | 79.8 ± 0.5 | 35.3 ± 0.5 | [1,2] hydrogen shift |

From C=C(Cl)CS[SiH](C)O

| product | barrier (kcal/mol) | reaction energy (kcal/mol) | kind |
|---|---|---|---|
| C=C(C)Cl.C[Si](O)=S | 37.3 ± 0.6 | 6.4 ± 0.6 |  |
| C[Si@]1(O)C[C@@H](Cl)CS1 | 53.6 ± 0.6 | -29.6 ± 0.6 |  |
| C=CCS[Si](C)=O.Cl | 58.4 ± 0.6 | 24.0 ± 0.6 | loss of hydrogen chloride |
| C[Si@H]1O[C@](C)(Cl)CS1 | 58.5 ± 0.6 | -12.7 ± 0.6 |  |
| C=C=CS[SiH](C)O.Cl | 71.8 ± 0.6 | 30.6 ± 0.6 | loss of hydrogen chloride |
| C[Si@H]1OC[C@@H](Cl)CS1 | 74.0 ± 0.6 | -6.9 ± 0.6 |  |
| C[SiH](O)SC/C=C\Cl | 83.5 ± 0.6 | 0.5 ± 0.6 |  |
| C=C[C@H](Cl)S[Si@H](C)O | 87.3 ± 0.6 | 4.5 ± 0.6 |  |